O=CC=O with 16 partners: lowest calculated barriers found (electronic energies, gas phase; relative to separate molecules; closed-shell steps only)

hydrogen fluoride: O[C@H]1O[C@H]1F, barrier 28.2 ± 0.4 kcal/mol, ΔE +4.0 ± 0.3 kcal/mol
ammonia: NC(O)C=O, barrier 24.2 ± 0.3 kcal/mol, ΔE -16.9 ± 0.3 kcal/mol
1,3-butadiene: O=CC1CC=CCO1, barrier 21.4 ± 0.3 kcal/mol, ΔE -28.7 ± 0.3 kcal/mol
N,N-dimethylvinylamine: CC(OC=C=O)N(C)C, barrier 36.9 ± 0.6 kcal/mol, ΔE -0.9 ± 0.6 kcal/mol
acetic acid: CC(=O)OC(O)C=O, barrier 7.8 ± 0.3 kcal/mol, ΔE -13.3 ± 0.3 kcal/mol
ozone: O=CC1OOOO1, barrier 16.6 ± 0.4 kcal/mol, ΔE +5.8 ± 0.3 kcal/mol
pyrrole: O=C[C@H]1O[C@@H]2C=C[C@H]1N2, barrier 19.0 ± 0.6 kcal/mol, ΔE +7.8 ± 0.6 kcal/mol
formonitrile oxide: O=CC1OC=NO1, barrier 11.2 ± 0.5 kcal/mol, ΔE -35.4 ± 0.5 kcal/mol
trimethylamine: C[N+](C)(C)C(O)[C-]=O, barrier 42.3 ± 0.6 kcal/mol, ΔE +34.7 ± 0.7 kcal/mol
methanethiol: CSC(O)C=O, barrier 32.7 ± 0.4 kcal/mol, ΔE -21.7 ± 0.4 kcal/mol
trimethylphosphine: CC(C=O)OP(C)C, barrier 75.1 ± 0.6 kcal/mol, ΔE -28.2 ± 0.6 kcal/mol
hydrogen cyanide: C1=N[C@H]2O[C@H]2O1, barrier 37.9 ± 0.5 kcal/mol, ΔE -4.2 ± 0.4 kcal/mol
formic acid: O=COC(O)C=O, barrier 9.6 ± 0.3 kcal/mol, ΔE -12.8 ± 0.3 kcal/mol
phenol: O=C[C@H](O)[C@@H]1C=CC=CC1=O, barrier 17.8 ± 0.5 kcal/mol, ΔE -3.3 ± 0.5 kcal/mol
methyl vinyl ether: COCCC(=O)C=O, barrier 38.9 ± 0.3 kcal/mol, ΔE -27.2 ± 0.3 kcal/mol
ethanol: CCOC(O)C=O, barrier 29.2 ± 0.3 kcal/mol, ΔE -18.4 ± 0.3 kcal/mol